[1,3] shift of a group: 9 computed examples (gas phase, no zero-point energy; closed-shell steps only; machine-learned potential)

(barrier; kJ/mol)
- CCBC(C)(Cl)C(=O)F → CCBO/C(F)=C(\C)Cl: 78 ± 3
- C=C(C)N1SC1Br → CC1=NC(Br)SC1: 121 ± 9
- C=C1SC12CO2 → S=C1CC12CO2: 136 ± 2
- ON1CCC1=C=S → OC(=S)C1=NCC1: 161 ± 9
- ONC#COCS → N=C=C(O)OCS: 170 ± 3
- CCC(C)SCCBr → [CH2-]C[S+](Br)C(C)CC: 250 ± 9
- C=CC/C([O-])=C/C(C)=O → C=CC(C(=C)[O-])C(C)=O: 268 ± 2
- CCN(C)/C(N)=C/NC → CC/N=C(\N)C(C)NC: 332 ± 3
- C=C=C(F)N(C)C(=O)C=C → C=CC(=O)/N=C(\F)C(=C)C: 347 ± 3